Computed reactions, easiest found (gas phase, no zero-point energy; products apart; machine-learned potential, ±0.6 kcal/mol)

product, barrier, reaction energy (kcal/mol)

Reactions of CC1(C)SC=NC1(O)O
CC(C)(SC=N)C(=O)O	43.2	-0.8
CC1(C)SC=NC1=O.O	44.7	3.3  (loss of water)
CC(C)(O)/C(O)=N\C=S	58.7	13.9
CC1(C)SC(O)N=C1O	61.6	0.3  ([1,3] shift of a group)
C=C(C)C(O)(O)/N=C\S	63.8	25.1
CC(C)S/C=N\C(=O)O	69.5	-1.2
CC1CSC=NC1(O)O	80.2	-0.2